Isomers, calculated energies in kcal/mol (gas phase, electronic energies; best shapes found; ±0.6 kcal/mol)

| isomer | energy |
|---|---|
| CC(=O)N(Cl)C(C)C | 0.0 |
| CC(=O)CC(C)NCl | 8.9 |
| C[C@H]1C[C@@](C)(O)N1Cl | 16.7 |

| isomer | energy |
|---|---|
| C=C1C[C@H]2CC[C@]1(C)[C@@H](O)C2 | 0.0 |
| CC1=C(C)CC(CC=O)CC1 | 3.8 |
| C=C1C[C@H](C)CC[C@]1(C)C=O | 4.3 |
| C=C1C[C@H](CC=O)CC[C@H]1C | 5.7 |
| C=C(C)[C@]1(C)CC=CC[C@@H]1O | 17.0 |
| C=C1CCC(CCO)CC1=C | 18.5 |

| isomer | energy |
|---|---|
| CN(C(Cl)=C=O)C1=CSC1 | 0.0 |
| C/N=C1\CSC1OC#CCl | 31.8 |
| C=C1C(OC#CCl)SN1C | 49.2 |

| isomer | energy |
|---|---|
| CC(C)(C)N/N=C/N | 0.0 |
| CC(C)(C)/N=N/CN | 4.9 |
| CC(C)(C)[N-]NC=[NH2+] | 23.1 |

| isomer | energy |
|---|---|
| N=C1CCCN=C1CN | 0.0 |
| NCC1=C(N)CCC=N1 | 0.1 |
| NCC1=NCCC=C1N | 2.2 |
| NCC1=C(N)C=CCN1 | 9.5 |
| NC1=CCCNC12CN2 | 17.0 |
| NCC1=C(N)CC2CN12 | 22.6 |

| isomer | energy |
|---|---|
| CSC(=S)/C=C/C(=O)O | 0.0 |
| C/C(=C\C(=O)O)C(=S)S | 2.0 |
| CSC(S)=C=CC(=O)O | 24.6 |
| C[SH+]C([S-])=C=CC(=O)O | 58.3 |